Lowest calculated barriers found (gas phase, no zero-point energy; products apart; closed-shell steps only; from a machine-learned potential)

product, barrier, reaction energy (kcal/mol)

C=C(O)C(C)(C#CN)SC
C=C=O.CSC(C)=C=CN	49 ± 1	9 ± 1  (loss of ketene)
C=C([O-])/C(C)=C(\C=[NH2+])SC	50 ± 1	-2 ± 1
C=C(O)C(C)=C=C=N.CS	56 ± 1	15 ± 1  (loss of methanethiol)
CSC(C)(C#CN)C(C)=O	58 ± 1	-14 ± 1  ([1,3] hydrogen shift)
C#CO.CSC(C)=C=CN	81 ± 1	42 ± 1

* * *

NCN1C=CC=CC1
C=C/C=C\C=N\CN	35 ± 1	12 ± 1  (ring opening)
NCC1C=CC=NC1	53 ± 1	-2 ± 1  ([1,5] shift of a group)
C1=CCN=CC1.C=N	53 ± 1	21 ± 1
C1=CN2CNC(C1)C2	60 ± 1	-1 ± 1
C1=CC2CN(C1)CN2	62 ± 1	2 ± 1
C1=CCNC=C1.C=N	63 ± 1	22 ± 1

* * *

C=C(N)CN
CC(=N)CN	64 ± 1	-3 ± 1  ([1,3] hydrogen shift)
N.N=C1CC1	66 ± 1	35 ± 1  (loss of ammonia)
[CH-]=C([NH3+])CN	77 ± 1	72 ± 1  ([1,3] hydrogen shift)
C=C([NH3+])[CH-]N	79 ± 1	59 ± 1  ([1,3] hydrogen shift)

* * *

FC(F)(F)c1ccc(N2C=CC=CC2)cc1
C=C/C=C\C=N\c1ccc(C(F)(F)F)cc1	34 ± 1	13 ± 1  (ring opening)

* * *

CSCCCP
C=CCSC.P	72 ± 1	24 ± 1
C=CCP.CS	76 ± 1	22 ± 1  (loss of methanethiol)
C=P.CCSC	88 ± 2	24 ± 1
CSCCC=P.[H][H]	106 ± 1	35 ± 1  (loss of hydrogen)

* * *

C1=CCN(c2cccs2)C=C1
C=C/C=C\C=N\c1cccs1	32 ± 1	10 ± 1  (ring opening)

* * *

CCN(C)OC(=N)Cl
C/C=N/C.NC(=O)Cl	29 ± 1	-40 ± 1
C=NCC.NC(=O)Cl	31 ± 1	-36 ± 1
C/C=N\C.NC(=O)Cl	33 ± 1	-36 ± 1
C/C=N/C.N=C(O)Cl	52 ± 1	-23 ± 1
C=NCC.N=C(O)Cl	53 ± 1	-19 ± 1

* * *

CO[C@@]1(C)O[C@@H](C)C1=O
CC=O.COC(C)=C=O	51 ± 1	29 ± 1  (retro-[2+2] cycloaddition)
C=C(OC)C(=O)C(C)O	54 ± 1	-5 ± 1
C=O.CC1=C(O)C(C)O1	64 ± 1	36 ± 1  (loss of formaldehyde)
C=CC(=O)C(C)(O)OC	66 ± 1	-8 ± 1
C=C1OC(C)C1=O.CO	69 ± 1	23 ± 1  (loss of methanol)
COC(C)C(=O)C(C)=O	75 ± 1	-9 ± 1
CC=O.COC1(C)[C]O1	75 ± 1	70 ± 1  (loss of acetaldehyde)

* * *

CC1=CCCCC1Cl
CC1=CCCC=C1.Cl	47 ± 1	18 ± 1  (loss of hydrogen chloride)
C=C.C=C/C(C)=C\Cl	76 ± 1	47 ± 1  (retro-[4+2] cycloaddition)

* * *

CC(O)/N=C(\Cl)CN
CC=O.Cl.N#CCN	20 ± 1	17 ± 1
C=C/N=C(\Cl)CN.O	74 ± 1	13 ± 1  (loss of water)

* * *

C#CC1=NC(=C)OO1
C#CC(=O)/N=C1/CO1	11 ± 2	-31 ± 1  ([1,5] shift of a group)

* * *

CC1(C)CC/C1=N/[SiH3]
CC(C)CCC#[N+][SiH2-]	69 ± 1	22 ± 1
CC1(C)CC1/C=N/[SiH3]	78 ± 2	4 ± 1
CC1(C)CC=C1N[SiH3]	78 ± 1	2 ± 1  ([1,3] hydrogen shift)